Calculated reaction path (electronic energies, gas phase; from a machine-learned potential, ±3 kJ/mol)

COC(=O)CS(C)(=O)=O.[Br-] → COC(=O)CBr.CS(=O)[O-] (substitution at carbon)

Start (Å)
C -1.27 -0.21 -0.53
C -0.12 -1.14 -0.81
O -0.21 -2.14 -1.48
O 1.02 -0.70 -0.27
C 2.17 -1.44 -0.65
S -1.43 0.35 1.15
C -0.23 1.63 1.30
O -1.10 -0.73 2.05
O -2.74 0.94 1.24
H -2.21 -0.71 -0.75
H -1.14 0.69 -1.16
H 3.00 -1.01 -0.09
H 2.05 -2.49 -0.40
H 2.35 -1.33 -1.72
H -0.30 2.28 0.43
H 0.75 1.17 1.35
H -0.48 2.15 2.22
Br 0.15 2.53 -2.20

Saddle point (Å), 166 kJ/mol above the start
C -0.92 0.56 -1.31
C 0.08 -0.53 -1.28
O -0.08 -1.64 -1.71
O 1.24 -0.11 -0.71
C 2.21 -1.14 -0.57
S -1.41 -0.13 1.06
C -0.46 1.08 2.02
O -0.97 -1.41 1.62
O -2.81 0.25 1.31
H -1.94 0.29 -1.51
H -0.69 1.50 -0.83
H 3.05 -0.68 -0.07
H 1.80 -1.96 0.02
H 2.50 -1.51 -1.55
H -0.71 2.09 1.68
H 0.60 0.88 1.89
H -0.76 0.94 3.05
Br -0.47 1.37 -3.41

Product (Å), +138 kJ/mol from the start
C -0.66 0.80 -1.83
C 0.13 -0.45 -1.55
O -0.16 -1.54 -1.98
O 1.20 -0.18 -0.81
C 1.91 -1.33 -0.34
S -1.36 -0.20 1.21
C -0.50 1.17 2.06
O -0.53 -1.36 1.64
O -2.70 -0.16 1.86
H -1.71 0.56 -1.92
H -0.48 1.58 -1.11
H 2.79 -0.95 0.16
H 1.27 -1.86 0.36
H 2.18 -1.97 -1.18
H -1.05 2.10 1.89
H 0.52 1.24 1.69
H -0.51 0.91 3.12
Br -0.09 1.52 -3.57

Bond lengths, start to saddle to product (Å; atoms in order): C1–S6 1.78, 2.51, 3.28; C1–Br18 3.51, 2.30, 1.97